Lowest calculated barriers found (electronic energies, gas phase; relative to separate molecules; closed-shell steps only)

From C1=C(C2CO2)C1.C=CC=C
1. C1=CC[C@]2([C@H]3CO3)C[C@@H]2C1; energy change -70.8 ± 0.4 kcal/mol; barrier 11.1 ± 0.4 kcal/mol  ([4+2] cycloaddition)

From C#N.CC(=O)CC1=CC1
1. CC(=O)CC1=CC1C=N; energy change -12.4 ± 0.6 kcal/mol; barrier 28.9 ± 0.7 kcal/mol  (addition)
2. CC(=O)/C=C1/CC1C=N; energy change -27.7 ± 0.6 kcal/mol; barrier 29.0 ± 0.6 kcal/mol  (addition)
3. CC(=O)CC1(C=N)C=C1; energy change -13.5 ± 0.6 kcal/mol; barrier 30.8 ± 0.7 kcal/mol  (addition)
4. C=NC1(CC(C)=O)C=C1; energy change -4.3 ± 0.6 kcal/mol; barrier 40.9 ± 0.6 kcal/mol  (addition)
5. C=NC1C=C1CC(C)=O; energy change -6.7 ± 0.6 kcal/mol; barrier 41.4 ± 0.7 kcal/mol  (addition)

From c1cc(C2COCO2)ccn1
1. O=COC/C=C1/C=CN=CC1; energy change 10.3 ± 0.8 kcal/mol; barrier 61.8 ± 0.8 kcal/mol
2. OCO/C=C\c1ccncc1; energy change 4.7 ± 0.8 kcal/mol; barrier 76.6 ± 0.8 kcal/mol
3. C=C(OCO)c1ccncc1; energy change 2.1 ± 0.8 kcal/mol; barrier 82.9 ± 0.8 kcal/mol
4. CC(OC=O)c1ccncc1; energy change -20.2 ± 0.8 kcal/mol; barrier 87.3 ± 2.2 kcal/mol